Computed reactions, easiest found (electronic energies, gas phase; relative to separate molecules; products apart, ions in contact; closed-shell steps only; machine-learned potential)

C=C=C(CC(=C)C)ON
* C=C(C)CC#CC.N=O, ΔE 21 ± 1 kcal/mol, barrier 47 ± 1 kcal/mol
* C#CC1(ON)CC1(C)C, ΔE 6 ± 1 kcal/mol, barrier 47 ± 1 kcal/mol
* C=C(C)CC1=C(C)NO1, ΔE -12 ± 1 kcal/mol, barrier 77 ± 1 kcal/mol

CC1=C(SN)P[SiH](C)O1
* C[Si@H]1O[C@](C)(SN)C=P1, ΔE 1 ± 1 kcal/mol, barrier 44 ± 1 kcal/mol
* C=C1O[SiH](C)PC1=S.N, ΔE 13 ± 1 kcal/mol, barrier 47 ± 1 kcal/mol
* CC(=O)C(=S)P[SiH](C)N, ΔE 4 ± 1 kcal/mol, barrier 48 ± 1 kcal/mol
* CC1=C([SH+]N)[P-][SiH](C)O1, ΔE 46 ± 1 kcal/mol, barrier 55 ± 1 kcal/mol
* C[Si@H]1O[C@](C)(N)C(=S)P1, ΔE -5 ± 1 kcal/mol, barrier 58 ± 2 kcal/mol
* CC1=C(SN)[P-][SiH](C)[OH+]1, ΔE 50 ± 1 kcal/mol, barrier 60 ± 1 kcal/mol
* CC1=[O+][SiH](C)[PH]#C1.N[S-], ΔE 70 ± 2 kcal/mol, barrier 74 ± 2 kcal/mol

CB(O)/C=N/C(=O)C=S
* CB(O)C1N=C([O-])C=[S+]1, ΔE 5 ± 1 kcal/mol, barrier 9 ± 1 kcal/mol
* CB(O)C#N.O=C=CS, ΔE 2 ± 1 kcal/mol, barrier 35 ± 1 kcal/mol
* CB1OC1NC(=O)C=S, ΔE 10 ± 1 kcal/mol, barrier 36 ± 1 kcal/mol

C=C=CC(=C=N)CC
* C=C1C=C(CC)[C]N1, ΔE -7 ± 1 kcal/mol, barrier 33 ± 1 kcal/mol
* C=C/C=C(\C#N)CC, ΔE -41 ± 1 kcal/mol, barrier 35 ± 1 kcal/mol
* C=C=CC1(CC)C=N1, ΔE 18 ± 1 kcal/mol, barrier 64 ± 1 kcal/mol

C=C1[C@H](C)[C@]12NCO2
* C=C1C(=N)C1C.C=O, ΔE 9 ± 1 kcal/mol, barrier 43 ± 1 kcal/mol

FCOCS.N/C(Cl)=C(/F)Cl
* N[C@H](Cl)[C@](F)(Cl)SCOCF, ΔE -24 ± 1 kcal/mol, barrier 59 ± 2 kcal/mol

C[C@H]1N2C[C@@]12Cl
* C=C(Cl)/N=C/C, ΔE -33 ± 1 kcal/mol, barrier 34 ± 1 kcal/mol
* C=N/C(Cl)=C\C, ΔE -30 ± 1 kcal/mol, barrier 35 ± 1 kcal/mol
* CC(Cl)C1=NC1, ΔE -12 ± 1 kcal/mol, barrier 50 ± 2 kcal/mol
* CC1N=C1CCl, ΔE -11 ± 1 kcal/mol, barrier 55 ± 2 kcal/mol

CCCC(S)C=O
* CCCC=S.[C-]#[O+].[H][H], ΔE 35 ± 1 kcal/mol, barrier 64 ± 1 kcal/mol
* CCC/C(S)=C\O, ΔE 7 ± 1 kcal/mol, barrier 70 ± 1 kcal/mol
* CCC/C(S)=C/O, ΔE 3 ± 1 kcal/mol, barrier 71 ± 1 kcal/mol
* C=O.CCCC=S, ΔE 30 ± 1 kcal/mol, barrier 73 ± 2 kcal/mol
* CCCCSC=O, ΔE -6 ± 1 kcal/mol, barrier 74 ± 1 kcal/mol
* O[C@H]1CCC[C@H]1S, ΔE -4 ± 1 kcal/mol, barrier 81 ± 1 kcal/mol

C=C(C)C(=O)NCCC
* C=C(C)C(=N)O.C=CC, ΔE 30 ± 1 kcal/mol, barrier 64 ± 1 kcal/mol
* C=C1CC1(O)NCCC, ΔE 52 ± 1 kcal/mol, barrier 70 ± 1 kcal/mol
* CCCNC(O)=C1CC1, ΔE 44 ± 1 kcal/mol, barrier 78 ± 1 kcal/mol
* C=C(C)C(N)=O.C=CC, ΔE 20 ± 1 kcal/mol, barrier 87 ± 1 kcal/mol
* C=NC(=O)C(=C)C.CC, ΔE 31 ± 1 kcal/mol, barrier 104 ± 1 kcal/mol

CC1=CCN1OC=O
* C=C/C(C)=N/OC=O, ΔE -21 ± 1 kcal/mol, barrier 22 ± 1 kcal/mol
* CC1=NCC1.O=C=O, ΔE -59 ± 1 kcal/mol, barrier 35 ± 1 kcal/mol
* C=C1[C@H]2CN1O[C@H]2O, ΔE 17 ± 1 kcal/mol, barrier 65 ± 1 kcal/mol

CCB1OC(=C=O)C2=C1C2
* C=C.O=C=C1OBC2=C1C2, ΔE 35 ± 1 kcal/mol, barrier 56 ± 1 kcal/mol
* CCB1OC(C=O)=C2C=C12, ΔE -6 ± 1 kcal/mol, barrier 73 ± 1 kcal/mol
* CCB1OC=C2C=C12.[C-]#[O+], ΔE 1 ± 1 kcal/mol, barrier 99 ± 2 kcal/mol

CC1=CCC=C(N)C1
* C[C@H]1C=C(N)[C@H]2C[C@@H]12, ΔE 14 ± 1 kcal/mol, barrier 71 ± 1 kcal/mol
* CC1=CC[C-]=C([NH3+])C1, ΔE 70 ± 1 kcal/mol, barrier 75 ± 1 kcal/mol
* CC1=C[C@H](N)[C@@H]2C[C@H]12, ΔE 17 ± 1 kcal/mol, barrier 75 ± 1 kcal/mol
* C=C1C[C@H](N)[C@@H]2C[C@H]12, ΔE 18 ± 1 kcal/mol, barrier 86 ± 1 kcal/mol